Easiest reactions found, calculated (electronic energies, gas phase; reactants and products apart)

# C/C=C/COC#CS
* C=CC(C)C(S)=C=O, Ea = 14 ± 1 kcal/mol, energy change -39 ± 1 kcal/mol  ([3,3] sigmatropic shift)
* C=C=CC.O=C=CS, Ea = 40 ± 1 kcal/mol, energy change -3 ± 1 kcal/mol
* C/C=C/C[O+]=C=C[S-], Ea = 42 ± 1 kcal/mol, energy change +17 ± 1 kcal/mol  ([1,2] hydrogen shift)


# COC(C)NCSC
* C=NC(C)OC.CS, Ea = 49 ± 1 kcal/mol, energy change +19 ± 1 kcal/mol  (loss of methanethiol)
* CC1CSCN1.CO, Ea = 64 ± 1 kcal/mol, energy change 0 ± 1 kcal/mol  (loss of methanol)
* COC(C)[NH+](C)C[S-], Ea = 72 ± 1 kcal/mol, energy change +21 ± 1 kcal/mol  ([1,3] shift of a group)
* CC=O.CNCSC, Ea = 73 ± 1 kcal/mol, energy change +8 ± 1 kcal/mol  (loss of acetaldehyde)
* C.CO/C=N/CSC, Ea = 99 ± 1 kcal/mol, energy change +7 ± 1 kcal/mol  (loss of methane)


# CSC=C=C1CC1=N
* CSCC#CCC#N, Ea = 28 ± 1 kcal/mol, energy change -43 ± 1 kcal/mol
* CSC#CC1=C(N)C1, Ea = 51 ± 1 kcal/mol, energy change -1 ± 1 kcal/mol  ([1,5] hydrogen shift)


# N#CN1NO1.NCC1=C(N=S)OO1
* NCC12N=C(N3NO3)SN=C1OO2, Ea = 5 ± 2 kcal/mol, energy change -56 ± 2 kcal/mol  ([4+2] cycloaddition)